Addition, calculated barrier and reaction energy (electronic energies, gas phase; relative to separate molecules; closed-shell steps only)

(barrier, reaction energy; eV)
C#CCPOC.C=C(Cl)[C-]1C2O[S+]12 | COPC/[C-]=C\C/C(Cl)=C1/C2O[S+]12 | 1.23 ± 0.10 | 1.00 ± 0.10
BC.FC(F)(F)Oc1ccccc1 | BCC1C=CCC(OC(F)(F)F)=C1 | 2.55 ± 0.04 | 0.51 ± 0.04
Cl.NC(=O)c1ccccc1 | NC(=O)[C@@H]1C=CC=C[C@H]1Cl | 2.28 ± 0.03 | 0.74 ± 0.03
C1=CCC=C1.Sc1ccccc1 | C1=CCC(Sc2ccccc2)C1 | 2.06 ± 0.04 | -0.81 ± 0.04
Br.CP(C)c1ccccc1 | CP(C)C1(Br)C=CC=CC1 | 1.74 ± 0.04 | 0.55 ± 0.03
C=[N+](C)[O-].CP(C)c1ccccc1 | CN(O)Cc1cccc(P(C)C)c1 | 1.56 ± 0.04 | -0.95 ± 0.04
C1=CCC=C1.[SiH3]c1ccccc1 | [SiH2]=C1C=CC=C[C@@H]1[C@H]1C=CCC1 | 2.10 ± 0.10 | 1.21 ± 0.04
CC(=O)O.N#Cc1ccccc1 | C=C(O)OC(=N)c1ccccc1 | 2.00 ± 0.04 | 0.82 ± 0.04
O=C1C/C1=C/Cl.S=C=C=CCl | [O-]C1=C(C(Cl)/C(C#[S+])=C/Cl)C1 | 0.73 ± 0.09 | 0.36 ± 0.10
CS.[SiH3]c1ccccc1 | CS[C@H]1C=C[C@H]([SiH3])C=C1 | 2.14 ± 0.03 | 0.43 ± 0.03
C=CO.Cc1ccccc1 | CC1=CCC=CC1/C=C\O | 2.75 ± 0.02 | 0.47 ± 0.02
Br.Clc1ccccc1 | ClC1=CC(Br)CC=C1 | 1.84 ± 0.03 | 0.54 ± 0.03
COCc1ccccc1.[N-]=[N+]=N | COCC1=CC=CCC1N=[N+]=[N-] | 1.79 ± 0.04 | 0.64 ± 0.04
C=CC(=C)C.Nc1ccccc1 | C=C=C(C)C[C@@H]1C=CC=C[C@H]1N | 2.90 ± 0.04 | 1.29 ± 0.04
BO.FC(F)(F)c1ccccc1 | BO[C@@H]1C=CC=C[C@H]1C(F)(F)F | 2.90 ± 0.04 | 0.88 ± 0.04
Br.CC(C)c1ccccc1 | CC(C)[C@@H]1C=CC=C[C@H]1Br | 1.85 ± 0.03 | 0.63 ± 0.03
Cl.OB(O)c1ccccc1 | OB(O)[C@@H]1C=CC=C[C@H]1Cl | 1.91 ± 0.03 | 0.64 ± 0.03
COC1=CON1N.SC1N=CCS1 | CO[C@@H]1[C@@H]([C@H]2CSC(S)=N2)ON1N | 1.71 ± 0.04 | -1.89 ± 0.04
c1ccccc1.c1ccoc1 | C1=CC(c2ccco2)C=CC1 | 2.64 ± 0.03 | 0.40 ± 0.02
BC.c1ccc(-c2ccncc2)cc1 | CBC1(c2ccccc2)C=CN=CC1 | 0.98 ± 0.04 | 0.13 ± 0.04
B.CS(=O)c1ccccc1 | BC1C=CCC=C1S(C)=O | 1.62 ± 0.03 | -0.09 ± 0.03
COC(=O)c1ccccc1.[SiH4] | COC(=O)C1=CCC=CC1[SiH3] | 2.12 ± 0.03 | 0.17 ± 0.03
C#C/C=C/NC.CC1(O)O[SiH2]1 | C#C[C@@H](CNC)[Si@H]1O[C@@]1(C)O | 1.09 ± 0.03 | -1.04 ± 0.03
C#[N+][O-].Sc1ccccc1 | O/N=C\Sc1ccccc1 | 0.61 ± 0.03 | -1.47 ± 0.03
C/N=C(/N)Br.C=C1NC1(F)F | CNC(N)(Br)CC1=NC1(F)F | 0.65 ± 0.03 | -1.07 ± 0.03